Calculated reactions (gas phase, no zero-point energy; products apart; closed-shell steps only)

F[CH2:2]C=[C:1]=Cc1ccc(Cl)cc1 → F/[CH:2]=C/[CH:1]=C\c1ccc(Cl)cc1 ([1,3] hydrogen shift): broken C2–H3; formed C1–H3; Ea = 2.75 ± 0.04 eV, reaction energy -0.57 ± 0.04 eV

FCC=[C:2]=[CH:1]c1ccc(Cl)[cH:3][cH:4]1 → FC/C=[C:2]1\[C@H:1]2C3=CC=C(Cl)[C@@H:3]1[C@H:4]32 (rearrangement): formed C1–C4, C2–C3; Ea = 4.73 ± 0.04 eV, reaction energy 3.19 ± 0.04 eV


CO/C(C=[O:1])=C(\O)[CH2:2]Br → COC(=C/[OH:1])/C(O)=[CH:2]/Br ([1,5] hydrogen shift): broken C2–H3; formed O1–H3; Ea = 1.39 ± 0.03 eV, reaction energy 0.38 ± 0.03 eV

CO/C(C=[O:1])=C(/CBr)[OH:2] → CO/C(=C\[OH:1])C(CBr)=[O:2] (rearrangement): broken O2–H3; formed O1–H3; Ea = 1.78 ± 0.03 eV, reaction energy -0.04 ± 0.03 eV

CO/C(C=[O:1])=[C:2](\O)CBr → COC1=C[O:1][C:2]1(O)CBr (ring closure (ring of 4)): formed O1–C2; Ea = 2.02 ± 0.03 eV, reaction energy 1.16 ± 0.03 eV

CO/C(=C(\O)[CH2:2][Br:3])[CH:1]=O → COC(C(O)=[CH2:2])=[C:1]=O.[BrH:3] (loss of hydrogen bromide): broken C1–H4, C2–Br3; formed Br3–H4; Ea = 2.21 ± 0.03 eV, reaction energy 1.42 ± 0.03 eV


CC1(C)CC(=[O:1])[CH:2]([SiH3])C1 → CC1(C)CC([OH:1])=[C:2]([SiH3])C1 ([1,3] hydrogen shift): broken C2–H3; formed O1–H3; Ea = 2.93 ± 0.03 eV, reaction energy 0.34 ± 0.03 eV

CC1(C)C[C:1](=O)[CH:2]([SiH3:3])C1 → CC(C)(C[CH:1]=O)C[CH:2]=[SiH2:3] (rearrangement): broken C1–C2, Si3–H4; formed C1–H4; Ea = 3.10 ± 0.03 eV, reaction energy 1.94 ± 0.03 eV

C[C:2]1([CH3:1])CC([SiH3])C(=[O:4])[CH2:3]1 → C[C:2](CC([SiH3])C(=[CH2:3])[OH:4])=[CH2:1] (rearrangement): broken C1–H5, C2–C3; formed O4–H5; Ea = 3.18 ± 0.03 eV, reaction energy 1.32 ± 0.03 eV

CC1([CH3:1])CC(=O)C([SiH3:2])C1 → C[C@]12CC(=O)[C@H](C1)[SiH2:2][CH2:1]2.[H:3][H:4] (loss of hydrogen): broken C1–H3, Si2–H4; formed C1–Si2, H3–H4; Ea = 3.53 ± 0.03 eV, reaction energy 0.67 ± 0.03 eV

CC1(C)C[CH:3]([SiH3])[C:2](=O)[CH2:1]1 → CC(C)(C[C:3]([SiH3])=[C:2]=O)[CH3:1] (rearrangement): broken C1–C2, C3–H4; formed C1–H4; Ea = 3.69 ± 0.03 eV, reaction energy 0.66 ± 0.03 eV

CC1(C)C[C:1](=O)[CH:2]([SiH3])[CH2:3]1 → CC(C)(C[CH:1]=O)/[CH:3]=[CH:2]\[SiH3] (rearrangement): broken C1–C2, C3–H4; formed C1–H4; Ea = 4.05 ± 0.03 eV, reaction energy 1.26 ± 0.03 eV


C#C/C(=C/C=[CH2:2])[CH3:1] → C#CC(/C=C\[CH3:2])=[CH2:1] ([1,5] hydrogen shift): broken C1–H3; formed C2–H3; Ea = 1.76 ± 0.01 eV, reaction energy 0.18 ± 0.01 eV

C#C/[C:1](C)=C/C=[CH2:2] → C#C[C:1]1(C)C=C[CH2:2]1 (ring closure (ring of 4)): formed C1–C2; Ea = 2.10 ± 0.01 eV, reaction energy 0.61 ± 0.01 eV

C/C(C#[CH:1])=[CH:2]\C=[CH2:3] → CC(=C=[CH2:1])[CH:2]1C=[CH:3]1 (rearrangement): broken C3–H4; formed C1–H4, C2–C3; Ea = 4.34 ± 0.02 eV, reaction energy 1.55 ± 0.01 eV


CO/C(=[N:1]\C)[S:2][NH:3][CH3:4] → COC([NH:1]C)=[S:2].[NH:3]=[CH2:4] (fragmentation): broken S2–N3, C4–H5; formed N1–H5; Ea = 1.91 ± 0.02 eV, reaction energy -0.20 ± 0.02 eV

CNS/C(=N/[CH3:1])[O:2][CH3:3] → CNSC(N=[CH2:1])=[O:2].[CH4:3] (loss of methane): broken C1–H4, O2–C3; formed C3–H4; Ea = 2.96 ± 0.03 eV, reaction energy -0.12 ± 0.02 eV

CNS/[C:2](=[N:1]/C)[O:3]C → CNS[C:2][N:1](C)[O:3]C ([1,2] shift of a group): broken C2–O3; formed N1–O3; Ea = 3.68 ± 0.03 eV, reaction energy 2.57 ± 0.02 eV


C=N[C:1]#C[C:2]1([Cl:3])COC1 → C=N[C:1](=C=[C:2]1COC1)[Cl:3] ([1,3] shift of a group): broken C2–Cl3; formed C1–Cl3; Ea = 1.70 ± 0.03 eV, reaction energy -0.13 ± 0.03 eV

C=NC#C[C:1]1([Cl:2])CO[CH2:3]1 → C=NC#C[C:1]1=[CH:3]OC1.[ClH:2] (loss of hydrogen chloride): broken C1–Cl2, C3–H4; formed Cl2–H4; Ea = 2.35 ± 0.03 eV, reaction energy 0.59 ± 0.03 eV

ClC1([C:2]#CN=[CH2:1])CO[CH2:3]1 → Cl[C@@]12CO[C@@H:3]1[C:2]2=C=N[CH3:1] (rearrangement): broken C3–H4; formed C1–H4, C2–C3; Ea = 2.99 ± 0.03 eV, reaction energy 0.49 ± 0.03 eV

C=N[C:1]#[C:2]C1(Cl)C[O:4][CH2:3]1 → C=N[C:1]1=[C:2]2C(Cl)(C[O:4]1)[CH2:3]2 (rearrangement): broken C3–O4; formed C1–O4, C2–C3; Ea = 3.54 ± 0.03 eV, reaction energy -0.12 ± 0.03 eV


CC[CH:3](N=[CH2:4])[CH2:2]C=[CH2:1] → CC/[CH:3]=N/[CH2:4][CH2:1]C=[CH2:2] ([3,3] sigmatropic shift): broken C2–C3; formed C1–C4; Ea = 1.82 ± 0.02 eV, reaction energy -0.10 ± 0.02 eV

CC[CH:3](C[CH:2]=[CH2:1])N=[CH2:4] → CC[C:3]1=N[CH2:4][CH:2]([CH3:1])C1 (rearrangement): broken C3–H5; formed C1–H5, C2–C4; Ea = 2.92 ± 0.03 eV, reaction energy -1.16 ± 0.02 eV

CC[CH:3](C[CH:2]=[CH2:1])N=[CH2:4] → CC[C:3]1=N[CH2:4][CH2:1][CH2:2]C1 (rearrangement): broken C3–H5; formed C1–C4, C2–H5; Ea = 3.30 ± 0.02 eV, reaction energy -1.10 ± 0.02 eV

C=NC(C[CH:2]=[CH2:1])C[CH3:3] → C=N[C@@H]1C[C@@H:2]([CH3:1])[CH2:3]C1 (rearrangement): broken C3–H4; formed C1–H4, C2–C3; Ea = 4.22 ± 0.03 eV, reaction energy -0.69 ± 0.02 eV


C#C[C@:1]1([NH2:2])/C(=C/C)C[C@@H](C)[NH:3]1 → C#C[C:1]1=[N:3]C(C)C/C1=C\C.[NH3:2] (loss of ammonia): broken C1–N2, N3–H4; formed N2–H4; Ea = 2.50 ± 0.03 eV, reaction energy 0.06 ± 0.03 eV

C#C[C@@]1(N)N[C@H:1]([CH3:2])[CH2:3]/C1=[CH:4]\C → C#CC(N)(N[CH:1]=[CH2:2])C(=[CH2:3])[CH2:4]C (rearrangement): broken C1–C3, C2–H5; formed C4–H5; Ea = 3.15 ± 0.04 eV, reaction energy 0.75 ± 0.03 eV

C#C[C@@:1]1([NH2:2])N[C@H](C)C/[C:3]1=C\C → C#C[C:1](NC(C)C/[CH:3]=C\C)=[NH:2] (rearrangement): broken C1–C3, N2–H4; formed C3–H4; Ea = 3.66 ± 0.09 eV, reaction energy 0.01 ± 0.03 eV

C#C[C@]1(N)/C(=C/C)[CH2:3][C@@H:2](C)[NH:1]1 → C#CC(N)(/C(=C/C)[CH3:3])/[N:1]=[CH:2]\C (rearrangement): broken N1–H4, C2–C3; formed C3–H4; Ea = 4.75 ± 0.03 eV, reaction energy 0.77 ± 0.03 eV